Isomers by computed energy, kcal/mol (electronic energies, gas phase; best shapes found; machine-learned potential, ±0.7 kcal/mol)

| isomer | energy |
|---|---|
| CCC/C(N)=C(/C#N)CS | 0.0 |
| CCCC(=N)C(C#N)CS | 4.7 |
| CCC/C(N)=C1\CSC1=N | 5.6 |
| CC/C=C(/N)C(C#N)CS | 7.4 |
| CCCC(=N)C(=C=N)CS | 24.7 |
| CCCC(=[NH2+])C(C#N)C[S-] | 42.8 |

| isomer | energy |
|---|---|
| OC1=C(CF)CCC1Br | 0.0 |
| OC1=CCCC1(Br)CF | 0.8 |
| C=CC(O)(Br)C(=C)CF | 23.4 |
| C[C@@H]1C/C(=C/F)[C@@]1(O)Br | 23.8 |

| isomer | energy |
|---|---|
| C[C@]12C[C@@H](N)CC=C1SCN2 | 0.0 |
| C[C@]12C[C@H](CCC1=S)NCN2 | 9.1 |
| C=N[C@@]1(C)C[C@@H](N)CCC1=S | 17.1 |
| C=NC(C)(CC=N)C(=S)CC | 34.3 |
| C=NC(C)(C)C(=S)CCC=N | 34.4 |

| isomer | energy |
|---|---|
| OC1CCC=N1 | 0.0 |
| N=CCCC=O | 7.7 |
| N[C@@H]1C[C@H]1C=O | 16.8 |
| N[C@@H]1C[C@@H]1C=O | 17.1 |
| N=CC/C=C/O | 17.2 |
| OCC1CC=N1 | 27.6 |